Computed reactions, easiest found (gas phase, electronic energies; reactants and products apart; from a machine-learned potential, ±3 kJ/mol)

reaction, reaction energy, barrier (kJ/mol)
C=CC(Br)C(O)=C=C=NC>>C=CC(Br)C(=O)C=C=NC  -102  150
C=CC(Br)C(O)=C=C=NC>>C/N=C(/C#CO)C/C=C\Br  37  174
C=CC(Br)C(O)=C=C=NC>>C/C=C/Br.CN=C=C=C=O  -2  198
C=CC(Br)C(O)=C=C=NC>>C=C/C(Br)=C(/O)C=C=NC  -75  242
C1C2=C1S2.O=C(F)CS>>F/C(=C\S)O[C@@]12C[C@@H]1S2  -189  67
C1C2=C1S2.O=C(F)CS>>O=C(CS)[C@@]12C[C@]1(F)S2  -283  97